Isomers by computed energy, kcal/mol (gas phase, no zero-point energy; best shapes found; from a machine-learned potential)

isomer,energy
C[C@@H](N)C[C@]1(O)CN1,0.0
C/C(CC(C)N)=N/O,8.8 ± 0.6
C/C(CC(C)N)=[NH+]\[O-],18.0 ± 0.6
C=C(CC(C)N)NO,21.6 ± 0.6

isomer,energy
CC1(CO)N=CC1=O,0.0
CC(=C\O)/N=C\C=O,1.2 ± 0.6
C/C(CO)=N/C=C=O,3.0 ± 0.6
C[C@@]1(CO)N2[C][C@@]21O,61.1 ± 0.6
C[C@@]1(CO)N2[C][C@]21O,61.4 ± 0.6

isomer,energy
CCC(=P)C(C)C,0.0
CCCC(=P)CC,0.6 ± 0.5
CC[C@@]1(P)C[C@H]1C,8.5 ± 0.5

isomer,energy
CC[C@@]1(OC)SNC[C@]1(C)O,0.0
CCC(OC)(SNC)C(C)=O,7.1 ± 0.8
CC[C@@]1(SNC)OC[C@]1(C)O,13.9 ± 0.8

isomer,energy
CCC/C(=C/C(=N)F)N=O,0.0
CCCC(=C=C(N)F)N=O,22.7 ± 0.7
CCCC(=C=C([NH-])F)[NH+]=O,42.8 ± 2.1

isomer,energy
C/C=C/N(C=O)CC,0.0
CC/C=N\CCC=O,15.3 ± 0.6
C/C=C/NCCC=O,16.7 ± 0.6
C[C@@H]1CN2CC[C@@H]2O1,23.0 ± 0.6
C/C=C/N1CCC1O,26.5 ± 0.6